Hydrogen shift, calculated barrier and reaction energy (gas phase, no zero-point energy; closed-shell steps only)

barrier, reaction energy in kJ/mol
C#CCBCc1cccs1 | C#C/C=[BH-]/CC1=[S+]CC=C1 | 196 ± 3 | 143 ± 3
CC1=C(C)N(/C=C/Cl)[SiH2]C1 | CC1=[N+](/C=C/Cl)[SiH-]CC1C | 229 ± 3 | 128 ± 3
CC1CBN(C)CC1(C)C | CC1C[BH2-][N+](C)=CC1(C)C | 234 ± 3 | 113 ± 3
CCN=C=N/N=C1/NCNN1 | CCN=C=N[N-]C1=NC[NH2+]N1 | 276 ± 3 | 169 ± 3
CN1C(=S)OC2CN21 | C[NH+]1C(=S)OC2[CH-]N21 | 299 ± 2 | 283 ± 2
CN1CNCC1C#N | C[NH+]1CN[CH-]C1C#N | 331 ± 2 | 290 ± 2
CC(C)BCc1ccc(N)cc1 | CC(C)BCC1=CCC(=N)C=C1 | 340 ± 4 | 115 ± 4
Nc1ccc(C(Cc2ccco2)N=O)cc1 | N=C1C=CC(C(Cc2ccco2)N=O)=CC1 | 342 ± 5 | 114 ± 5
CC1=C[C@H](CF)[C@@H](C)O1 | CC1=C[C-](CF)C(C)[OH+]1 | 348 ± 3 | 317 ± 3
COc1ccc(C(C)N=O)cc1 | COC1=CC/C(=C(/C)N=O)C=C1 | 359 ± 4 | 94 ± 9